Loss of ammonia, calculated barrier and reaction energy (electronic energies, gas phase; products apart; closed-shell steps only; machine-learned potential)

(barrier, reaction energy; kcal/mol)
- C=COCC(N)(O)S → C=COCC(=O)S.N: 37.9 ± 0.6, 5.7 ± 0.6
- C[C@@H](O)[C@](N)(O)CF → CC(O)C(=O)CF.N: 38.9 ± 0.6, 12.2 ± 0.6
- C=CC(N)(N)C(=C)CC → C=CC(=N)C(=C)CC.N: 57.0 ± 0.6, 7.7 ± 0.6
- COC(C)(O)C(C)(N)N → COC(C)(O)C(C)=N.N: 58.1 ± 0.6, 14.0 ± 0.6
- C=CC1=NS[SiH2]C1(N)NN → C=CC1=NS[SiH2]/C1=N/N.N: 58.8 ± 0.7, 4.0 ± 0.7
- C[C@@H]1CC[C@]1(C)N(C)N → C=N[C@@]1(C)CC[C@H]1C.N: 68.6 ± 2.1, -10.0 ± 0.6
- CP(C)C(C)(N)CS → C=C(CS)P(C)C.N: 71.5 ± 0.6, 16.3 ± 0.6
- CC(N)(O)C(C)(C)C=N → C=C(O)C(C)(C)C=N.N: 77.7 ± 0.6, 20.0 ± 0.6
- NCCC(N)(O)/C=C\O → C=CC(N)(O)/C=C\O.N: 81.0 ± 0.6, 21.1 ± 0.6
- C=C(CC)C(CC)C(=N)N → C=C(CC)C(=C=N)CC.N: 81.8 ± 0.7, 31.3 ± 0.7